Calculated relative energies of isomers, kJ/mol (gas phase, electronic energies; best shapes found; machine-learned potential)

| isomer | energy |
|---|---|
| N=C(Cl)NC(Cl)=C=O | 0 |
| N/C(Cl)=N/C(Cl)=C=O | 4 ± 2 |
| NC(Cl)(Cl)N=C=C=O | 117 ± 2 |

---

| isomer | energy |
|---|---|
| CC1C=C(Cl)CCS1 | 0 |
| C=C/C=C(/Cl)CCS | 77 ± 2 |
| C=C/C(Cl)=C\C(C)S | 78 ± 2 |
| C/C=C\C(Cl)CC=S | 90 ± 2 |

---

| isomer | energy |
|---|---|
| C[C@]1(F)CPC2=CS[C@@H]21 | 0 |
| C[C@]12CPC(=CS1)[C@H]2F | 62 ± 3 |
| C[C@]12CP[C@@]1(C=S)[C@H]2F | 69 ± 3 |
| CC12C[PH]3=C(C3S1)C2F | 143 ± 3 |

---

| isomer | energy |
|---|---|
| CC(=O)OC(CCO)CP(C)C | 0 |
| CC(=O)OCCC(O)CP(C)C | 13 ± 4 |
| C=C(O)OC(CCO)CP(C)C | 127 ± 4 |

---

| isomer | energy |
|---|---|
| C=C(C)/N=C(\C)C=O | 0 |
| C#CC/N=C(/C)CO | 143 ± 2 |
| C=C1CN1/C(C)=C\O | 152 ± 2 |
| CC1=[N+](/C(C)=C\[O-])C1 | 204 ± 2 |

---

| isomer | energy |
|---|---|
| CC(=O)OC(C)CC#N | 0 |
| C=C(O)OC(C)CC#N | 114 ± 3 |
| C[C@H]1C=C=N[C@](C)(O)O1 | 267 ± 3 |

---

| isomer | energy |
|---|---|
| OC1C[SH+]1 | 0 |
| [OH+]=CCS | 8 ± 1 |
| O=CC[SH2+] | 25 ± 1 |

---

| isomer | energy |
|---|---|
| C/C=C1\CCC(=O)N1C | 0 |
| C/C=C1\CC/C(=N/C)O1 | 101 ± 3 |
| CC#CCCC(=O)NC | 132 ± 3 |
| CC#CC/C=C(\O)NC | 231 ± 3 |
| CC#CC/C=C(/[O-])[NH2+]C | 315 ± 3 |

---

| isomer | energy |
|---|---|
| C=C/C(C)=C1/SP1C | 0 |
| C=C=C(C)C(=S)PC | 105 ± 2 |
| C#C/C(C)=C(\S)PC | 127 ± 2 |
| C=C=C(C)/C(S)=P\C | 130 ± 2 |

---

| isomer | energy |
|---|---|
| C=C1C[C@H](N)[C@H]2C[C@@H](F)[C@@]12F | 0 |
| N[C@H]1CC2=C(F)[C@@H](F)C[C@H]1C2 | 50 ± 3 |
| C=C(CC/C=C/N)/C(F)=C\F | 78 ± 3 |
| C=CC(N)CC(=C)/C(F)=C\F | 95 ± 3 |
| N[C@H]1C[C@@]2(/C(F)=C\F)CC[C@@H]12 | 126 ± 3 |